Loss of ketene, calculated reaction energy (gas phase, electronic energies; products apart; closed-shell steps only; from a machine-learned potential, ±0.5 kcal/mol)

(reaction energy; kcal/mol)
C=C1O[C@H]2C[C@H]2O1 | C=C=O.C=CC=O | -2
C#COC(C)CCC=C | C=C=O.C=CC/C=C\C | -14
CC(=O)Oc1cc(=O)cco1 | C=C=O.O=C1C=COC(=O)C1 | 25
C#COC(C)CCC=C | C=C=O.C=CCCC=C | -13
CC(=O)Oc1cc[nH]c(=O)c1 | C=C=O.O=C1C=CNC(=O)C1 | 36